Substituent effects on [R]CC(=O)ON=CC#N, calculated (electronic energies, gas phase; lowest routes found; machine-learned potential, ±0.7 kcal/mol)

R = methyl: CCC(=O)O/N=C/C#N → CCC(=O)O.N#CC#N

barrier, kcal/mol
CCC(=O)O/N=C/C#N → CCC(=O)O.N#CC#N: 36.5
COCC(=O)O/N=C/C#N → COCC(=O)O.N#CC#N: 37.9
N#C/C=N/OC(=O)CC1CC1 → N#CC#N.O=C(O)CC1CC1: 36.0
N#C/C=N/OC(=O)CCO → N#CC#N.O=C(O)CCO: 39.2
CC(=O)O/N=C/C#N → CC(=O)O.N#CC#N: 36.2